Reactions found by calculation (gas phase, no zero-point energy; products apart; machine-learned potential, ±0.5 kcal/mol)

C=C1[CH2:1]C=C(C)C=[N:2]1>>C=C1[CH:1]=CC(C)=C[NH:2]1
broken C1–H3; formed N2–H3
barrier 54.2 kcal/mol, reaction energy -8.2 kcal/mol

CC1=[CH:2]CC(=[CH2:1])N=C1>>CC1=CN=C2C[CH:2]1[CH2:1]2
formed C1–C2
barrier 62.4 kcal/mol, reaction energy 60.5 kcal/mol

C1=N[C:2](=[CH2:1])C[CH:3]=C1[CH3:4]>>C1=N[C@@:2]2([CH3:1])C[C@H:3]2C1=[CH2:4]
broken C4–H5; formed C1–H5, C2–C3
barrier 73.3 kcal/mol, reaction energy 9.7 kcal/mol

N[C@@:1]1([OH:2])[C@H](CF)[NH:3]1>>N[C:1](C(CF)[NH2:3])=[O:2]
broken C1–N3, O2–H4; formed N3–H4
barrier 29.2 kcal/mol, reaction energy -36.5 kcal/mol

O[C@:2]1([NH2:1])[C@H](CF)[NH:3]1>>O[C:2](C(CF)[NH2:3])=[NH:1]
broken N1–H4, C2–N3; formed N3–H4
barrier 36.5 kcal/mol, reaction energy -23.1 kcal/mol

N[C@:1]1([OH:2])N[C@H:3]1CF>>N[C:1](N[CH2:3]CF)=[O:2]
broken C1–C3, O2–H4; formed C3–H4
barrier 37.0 kcal/mol, reaction energy -42.1 kcal/mol

O[C@@:2]1([NH2:1])N[C@H:3]1[CH2:4][F:5]>>O[C:2](N[CH:3]=[CH2:4])=[NH:1].[FH:5]
broken N1–H6, C2–C3, C4–F5; formed F5–H6
barrier 41.5 kcal/mol, reaction energy -16.4 kcal/mol

N[C@:1]1(O)N[C@H:2]1CF>>N/[C:1](O)=[NH+]\[CH-:2]CF
broken C1–C2
barrier 43.2 kcal/mol, reaction energy 21.4 kcal/mol

FC[C@@H]1N[C@:2]1([NH2:1])[OH:3]>>FCC1N[C:2]1=[NH:1].[OH2:3]
broken N1–H4, C2–O3; formed O3–H4
barrier 63.6 kcal/mol, reaction energy 23.5 kcal/mol